Calculated start, saddle point and product (gas phase, no zero-point energy; ±0.03 eV)

C=C(C)C[C@H](C)[C@H](N)O → C=C(C)CC(C)C=O.N (loss of ammonia)

Start (Å)
C -0.622 0.617 2.828
C 0.269 0.400 1.857
C 1.540 1.193 1.765
C 0.048 -0.656 0.811
C 0.044 -0.119 -0.625
C -1.053 0.917 -0.824
C -0.063 -1.285 -1.610
N 0.070 -0.957 -3.014
O -1.321 -1.895 -1.407
H -0.455 1.368 3.589
H -1.537 0.044 2.883
H 1.572 1.780 0.844
H 1.638 1.878 2.604
H 2.409 0.532 1.751
H -0.897 -1.166 0.997
H 0.842 -1.407 0.896
H 1.014 0.346 -0.827
H -2.029 0.481 -0.621
H -1.062 1.314 -1.839
H -0.910 1.757 -0.147
H 0.740 -1.996 -1.382
H -0.463 -0.129 -3.243
H 1.037 -0.785 -3.254
H -1.456 -2.476 -2.160

Saddle point (Å), 1.78 eV above the start
C -0.643 0.745 2.802
C 0.289 0.480 1.883
C 1.566 1.264 1.809
C 0.112 -0.623 0.878
C 0.043 -0.139 -0.577
C -1.157 0.773 -0.791
C -0.024 -1.397 -1.447
N -0.147 -1.041 -2.961
O -1.154 -2.130 -1.373
H -0.507 1.533 3.530
H -1.561 0.174 2.846
H 1.642 1.808 0.866
H 1.636 1.984 2.621
H 2.430 0.597 1.861
H -0.799 -1.185 1.084
H 0.949 -1.322 0.968
H 0.969 0.392 -0.821
H -2.075 0.201 -0.667
H -1.169 1.229 -1.783
H -1.152 1.585 -0.066
H 0.919 -1.960 -1.339
H -0.272 -0.060 -3.180
H 0.555 -1.461 -3.559
H -1.098 -1.689 -2.711

Product (Å), +0.25 eV from the start
C -0.454 0.846 3.020
C 0.345 0.504 2.007
C 1.515 1.349 1.598
C 0.111 -0.754 1.218
C -0.175 -0.493 -0.271
C -1.434 0.321 -0.494
C -0.220 -1.820 -0.975
N 0.275 -0.208 -3.681
O -1.146 -2.230 -1.634
H -0.280 1.748 3.592
H -1.299 0.232 3.300
H 1.383 1.740 0.588
H 1.643 2.192 2.273
H 2.435 0.762 1.596
H -0.729 -1.301 1.650
H 0.995 -1.395 1.301
H 0.687 0.021 -0.709
H -2.304 -0.212 -0.111
H -1.592 0.502 -1.555
H -1.366 1.277 0.021
H 0.683 -2.445 -0.842
H -0.015 0.622 -4.181
H 0.855 -0.737 -4.318
H -0.557 -0.764 -3.522

Bond lengths, start to saddle to product (Å; atoms in order): C7–N8 1.45, 1.56, 3.19; O9–H24 0.96, 1.41, 2.46; N8–H24 2.32, 1.18, 1.01